Lowest calculated barriers found (gas phase, electronic energies; products apart; closed-shell steps only; from a machine-learned potential)

reaction, barrier, reaction energy (kcal/mol)
C/C=C(C)/C=C(\F)OC>>CO[C@]1(F)C=C(C)[C@H]1C  43.6 ± 0.6  +2.5 ± 0.6
C/C=C(C)/C=C(\F)OC>>C/C=C(\C)C(C)C(=O)F  50.0 ± 2.1  -31.6 ± 0.6
C/C=C(C)/C=C(\F)OC>>CC/C(C)=C\C1(F)CO1  75.3 ± 0.6  +4.7 ± 0.6
C/C=C(C)/C=C(\F)OC>>C/C=C(\C)C=C=O.CF  77.5 ± 0.6  +10.3 ± 0.6
C/C=C(C)/C=C(\F)OC>>C=C/C(C)=C/C(F)OC  91.1 ± 0.6  -1.0 ± 0.6
CC(C)C(O)(Cl)C=O>>CC(C)C(=O)C=O.Cl  32.5 ± 0.6  +12.1 ± 0.6
CC(C)C(O)(Cl)C=O>>CC(C)=C(O)C=O.Cl  39.5 ± 0.6  +11.1 ± 0.6
CC(C)C(O)(Cl)C=O>>CC(C)C(O)=C=O.Cl  59.9 ± 0.6  +31.5 ± 0.6
CC(C)C(O)(Cl)C=O>>C[C@H](Cl)[C@@](C)(O)C=O  64.3 ± 0.6  0.0 ± 0.6
CC(C)C(O)(Cl)C=O>>CC(C)C(Cl)=C=O.O  88.3 ± 0.6  +23.6 ± 0.6
CC(C)C(O)(Cl)C=O>>C[C@H]1C[C@H](O)[C@@]1(O)Cl  94.6 ± 0.6  +10.1 ± 0.6
CC(OS(C)(=O)=O)P(C)C>>C=CP(C)C.CS(=O)(=O)O  44.1 ± 0.7  +17.5 ± 0.7
CC(OS(C)(=O)=O)P(C)C>>C=S(=O)(O)OC(C)P(C)C  69.1 ± 0.7  +48.9 ± 0.7
CC(OS(C)(=O)=O)P(C)C>>CC1OS(C)(=O)(O)CP1C  90.1 ± 0.7  +44.6 ± 0.7
CC(OS(C)(=O)=O)P(C)C>>CC(=O)P(C)C.C[SH](=O)=O  95.2 ± 0.7  +24.3 ± 0.7
N#CC(N)(O)/N=C\N>>N.N#C/C(O)=N\C=N  28.1 ± 0.6  +19.0 ± 0.6
N#CC(N)(O)/N=C\N>>N#C/C(N)=N\C=N.O  29.5 ± 0.6  +13.2 ± 0.6
C[C@]12C[C@@]1(S)CN[C@@H]2S>>C[C@]12C[C@@]1(S)C[NH2+][C@@H]2[S-]  28.0 ± 0.6  +17.9 ± 0.6
C[C@]12C[C@@]1(S)CN[C@@H]2S>>C[C@@]12C=NC[C@]1(S)C2.S  38.4 ± 0.6  +13.5 ± 0.6
C[C@]12C[C@@]1(S)CN[C@@H]2S>>CC1(C)C(=S)CNC1S  55.6 ± 0.7  -9.3 ± 0.6
C[C@]12C[C@@]1(S)CN[C@@H]2S>>C[C@H]1CC(=S)CN[C@@H]1S  59.6 ± 0.6  -10.1 ± 0.6
C[C@]12C[C@@]1(S)CN[C@@H]2S>>C[C@@H]1C[C@@]1(S)CNC=S  81.1 ± 0.6  +0.1 ± 0.6
C[C@]12C[C@@]1(S)CN[C@@H]2S>>CN[C@H](S)[C@@]1(C)CC1=S  88.7 ± 0.6  +27.9 ± 0.6
CC1COP(C)S1>>C=POCC(C)S  64.3 ± 0.5  +32.3 ± 0.5
CC1COP(C)S1>>C=CCOP(C)S  67.9 ± 2.1  +18.1 ± 0.5
CC1COP(C)S1>>C=C(C)SP(C)O  69.8 ± 0.5  +6.1 ± 0.5
CC1COP(C)S1>>CP1OCCCS1  93.1 ± 0.6  +0.8 ± 0.5